Lowest calculated barriers found (gas phase, no zero-point energy; reactants and products apart; closed-shell steps only)

**CP1CC2NN21.NC#CNCS**

| product | reaction energy (kcal/mol) | barrier (kcal/mol) | kind |
|---|---|---|---|
| CP1C[C@H]2N([C@H](N)[C]NCS)N21 | -8.9 ± 0.8 | 34.1 ± 0.9 | addition |
| C=PCC1NN1.NC=C=NCS | 1.5 ± 0.8 | 36.5 ± 0.8 |  |

---

**C[C@H]1O[C@]1(Cl)C=O**

| product | reaction energy (kcal/mol) | barrier (kcal/mol) | kind |
|---|---|---|---|
| CC(Cl)C(=O)C=O | -19.9 ± 0.5 | 39.8 ± 0.5 |  |
| C=CC(O)(Cl)C=O | -12.7 ± 0.5 | 55.2 ± 0.5 |  |
| CC(=O)C(Cl)C=O | -21.7 ± 0.5 | 56.8 ± 2.1 |  |

---

**C=NOC1CC1.NSCCl**

| product | reaction energy (kcal/mol) | barrier (kcal/mol) | kind |
|---|---|---|---|
| ClCSNCNOC1CC1 | -8.1 ± 0.7 | 52.9 ± 0.7 | addition |